Substituent effects on [R]C=CC(=O)OC with methanethiol (addition), calculated (gas phase, electronic energies; relative to separate molecules; closed-shell steps only; lowest routes found; from a machine-learned potential, ±3 kJ/mol)

R = methoxycarbonyl: COC(=O)/C=C/C(=O)OC.CS → COC(=O)C(/C=C(\O)OC)CS

barrier, reaction energy (kJ/mol)
bromo: 243, -11
acetoxy: 240, 0
ethynyl: 239, +21
methoxycarbonyl: 240, +12
carboxymethyl: 249, +8
2-hydroxyethyl: 249, +21
trimethylsilyl: 233, +10
propynyl: 235, +27